Computed activation energies (electronic energies, gas phase; relative to separate molecules; closed-shell steps only; machine-learned potential)

C=NC(/C=C/Cl)CC

| product | barrier (kJ/mol) | kind |
|---|---|---|
| C#N.CC/C=C/CCl | 190 ± 2 | loss of hydrogen cyanide |
| C#N.CC/C=C\CCl | 200 ± 2 | loss of hydrogen cyanide |
| C/N=C/C=C/Cl.C=C | 231 ± 2 | loss of ethylene |
| C=C.C=N/C=C/CCl | 249 ± 2 | loss of ethylene |
| C=CC(/C=C/Cl)NC | 275 ± 2 |  |
| C#CCl.CC/C=N/C | 313 ± 2 |  |
| C#CC(CC)N=C.Cl | 327 ± 2 | loss of hydrogen chloride |


CCC[C@H](F)[C@@H](C)CF

| product | barrier (kJ/mol) | kind |
|---|---|---|
| CCC/C=C(/C)CF.F | 250 ± 3 | loss of hydrogen fluoride |
| CC/C=C/C(C)CF.F | 253 ± 3 | loss of hydrogen fluoride |
| C=C(C)C(F)CCC.F | 271 ± 3 | loss of hydrogen fluoride |
| CC[C@H]1C[C@H](C)[C@H]1F.F | 389 ± 3 | loss of hydrogen fluoride |


C=C(N)SC(F)CC

| product | barrier (kJ/mol) | kind |
|---|---|---|
| C/C=C/F.CC(N)=S | 186 ± 2 |  |
| C/C=C\F.CC(N)=S | 187 ± 2 |  |
| C=C(N)S/C=C/C.F | 206 ± 2 | loss of hydrogen fluoride |
| CCC(F)SC(C)=N | 245 ± 2 | [1,3] hydrogen shift |
| C=C=N.CCC(F)S | 270 ± 2 |  |
| CCC(F)CC(N)=S | 296 ± 9 | [1,3] shift of a group |
| C/C=C(/F)S.C=CN | 326 ± 9 |  |


C/C=C\N.O=C(F)SSF

| product | barrier (kJ/mol) | kind |
|---|---|---|
| C[C@H](C=N)[C@@](O)(F)SSF | 44 ± 3 | addition |
| C[C@H](C(=O)SSF)[C@@H](N)F | 60 ± 3 |  |
| C/C=C\NC(=O)SSF.F | 82 ± 3 |  |
| C[C@H](F)[C@@H](N)SSC(=O)F | 114 ± 9 |  |
| C=C[C@H](N)O[C@H](F)SSF | 148 ± 3 | addition |
| C=C[C@H](N)[C@@](O)(F)SSF | 151 ± 3 | addition |


C/C(=N/C(O)F)C(C)C

| product | barrier (kJ/mol) | kind |
|---|---|---|
| C/C(=N/C=O)C(C)C.F | 138 ± 3 | loss of hydrogen fluoride |
| CC(=N)C(C)C.O=CF | 156 ± 3 |  |
| CC(C)=C(C)/N=C/F.O | 277 ± 3 | loss of water |
| C=C(NC(O)F)C(C)C | 283 ± 3 | [1,3] hydrogen shift |
| C/C(=N/C(=O)F)C(C)C.[H][H] | 365 ± 3 | loss of hydrogen |


CNC(C)(C)C=S

| product | barrier (kJ/mol) | kind |
|---|---|---|
| CN1C(S)C1(C)C | 162 ± 2 |  |
| C=NC(C)(C)CS | 235 ± 2 |  |
| C[NH2+]C(C)(C)[C-]=S | 237 ± 2 | [1,3] hydrogen shift |
| C=C(C)NC.C=S | 276 ± 9 |  |
| C=C(C)C=S.CN | 308 ± 2 | loss of methylamine |


CO/N=C(\CN)OC

| product | barrier (kJ/mol) | kind |
|---|---|---|
| CON(C)C(=O)CN | 245 ± 2 | [1,3] shift of a group |
| CO.CON=C=CN | 364 ± 2 | loss of methanol |


CCO[C@]1(Cl)CC[C@H](N)[C@@H]1C

| product | barrier (kJ/mol) | kind |
|---|---|---|
| CCOC1=C(C)C(N)CC1.Cl | 128 ± 3 | loss of hydrogen chloride |
| CCO.C[C@@H]1C(Cl)=CC[C@@H]1N | 293 ± 3 | loss of ethanol |
| CCOC(Cl)(CC)CCC=N | 410 ± 3 |  |


C[C@]1(O)CC(=N)C(=O)[C@H]1O

| product | barrier (kJ/mol) | kind |
|---|---|---|
| CC(=O)CC(=N)/C(O)=C/O | 198 ± 3 |  |
| C[C@]1(O)C[C@@]2(N)O[C@@H]1C2=O | 230 ± 3 |  |
| C=C(N)C(=O)C(O)C(C)=O | 236 ± 3 |  |
| C[C@@]12CC(=N)[C@@](O)(O1)[C@H]2O | 317 ± 3 |  |
| C=C1CC(=N)C(=O)C1O.O | 318 ± 3 | loss of water |
| CC(=N)C(=O)C(O)C(C)=O | 402 ± 3 |  |


OCOC(=S)C(O)C[SiH3]

| product | barrier (kJ/mol) | kind |
|---|---|---|
| C=O.O=C(S)C(O)C[SiH3] | 94 ± 3 | loss of formaldehyde |
| C=O.OC(=S)C(O)C[SiH3] | 218 ± 3 | loss of formaldehyde |
| OCO[SiH2]CC(O)C=S | 224 ± 3 |  |
| OCO[C@]1(S)O[C@H]1C[SiH3] | 234 ± 3 |  |
| OC(C[SiH3])C1(S)OCO1 | 245 ± 3 |  |
| OCO/C(S)=C(\O)C[SiH3] | 279 ± 3 | [1,3] hydrogen shift |
| OCO.[SiH3]CC1OC1=S | 292 ± 3 |  |


C/C=C(/C(C)C)C(C)Cl

| product | barrier (kJ/mol) | kind |
|---|---|---|
| C=C/C(=C/C)C(C)C.Cl | 177 ± 3 | loss of hydrogen chloride |
| C=C/C(=C\C)C(C)C.Cl | 198 ± 3 | loss of hydrogen chloride |
| CC(C)[C@H]1[C@H](C)[C@@]1(C)Cl | 339 ± 3 |  |
| C.C=C/C(=C/Cl)C(C)C | 352 ± 9 | loss of methane |
| C.C=C/C(=C\Cl)C(C)C | 370 ± 3 | loss of methane |


O=C(F)/C=C\F.ON1NN1

| product | barrier (kJ/mol) | kind |
|---|---|---|
| O/C(F)=C\C(F)ON1NN1 | 117 ± 3 | addition |
| F.O=C(/C=C\F)ON1NN1 | 173 ± 3 |  |
| OC(F)(/C=C\F)ON1NN1 | 176 ± 3 | addition |
| O=C(F)CC(F)ON1NN1 | 200 ± 3 | addition |
| ON1N=[NH+]1.[O-]/C(F)=C/CF | 223 ± 9 | hydrogen transfer between molecules |